Calculated barriers (gas phase, no zero-point energy; closed-shell steps only; machine-learned potential, ±0.7 kcal/mol)

**CC1ON1C#CC(N)=O**
→ CC1ON1C#CC(=N)O: barrier 46.3 kcal/mol


**C=CNC(C)(/C=C/C)CC**
→ CC/C(C)=C/C(C)CC=N: barrier 42.6 kcal/mol
→ C=C(/C=C/C)CC.CC=N: barrier 52.7 kcal/mol
→ [CH-]=C[NH2+]C(C)(/C=C/C)CC: barrier 72.1 kcal/mol
→ C=C[NH2+]C(C)(/[C-]=C/C)CC: barrier 76.6 kcal/mol
→ C/C=C/C(C)(CC)N1CC1: barrier 77.4 kcal/mol
→ C=C(/C=C/C)CC.C=CN: barrier 80.2 kcal/mol
→ C=C/N=C(C)/C=C/C.CC: barrier 99.8 kcal/mol


**C=CCC#CNC**
→ CN=C=C1CC1C: barrier 49.6 kcal/mol
→ C=C/C=C\[C]NC: barrier 59.3 kcal/mol
→ CNC1=CCC=C1: barrier 73.8 kcal/mol